Calculated reactions (gas phase, electronic energies; relative to separate molecules; ±4 kJ/mol)

Br[C@]12C=C[C@H]1S2.C=C=CC(=O)Cl

| product | barrier (kJ/mol) | kind |
|---|---|---|
| C=C1C=C(Cl)O[C@@H]2[C@H]1[C@]1(Br)S[C@H]21 | 99 | [4+2] cycloaddition |